Loss of ketene: 5 computed examples (gas phase, electronic energies; products apart, ions in contact; closed-shell steps only; ±2 kJ/mol)

barrier, reaction energy in kJ/mol
- C#COC(C)(C=C)OCC → C=C=O.C=CC(=C)OCC: 105, -69
- C=NC1(C(C)=O)C(C)=CN1C → C=C=O.C=NC1=C(C)CN1C: 295, 101
- C=C(O)N(C)[SiH2]C → C=C=O.CN[SiH2]C: 172, 83
- CC(=O)OC1(N)[CH-]C1 → C=C=O.NC1(O)[CH-]C1: 292, 159
- C#COC(C)(C=C)OCC → C=C=C(C)OCC.C=C=O: 146, -5